Isomers by computed energy, kcal/mol (electronic energies, gas phase; best shapes found; from a machine-learned potential, ±0.6 kcal/mol)

| isomer | energy |
|---|---|
| N/C(Cl)=C1\CCCC1=O | 0.0 |
| N=C(Cl)C1=C(O)CCC1 | 0.5 |
| N=C(Cl)C1CCC=C1O | 7.9 |
| NC(Cl)C1=C(O)C=CC1 | 8.5 |
| N/C(Cl)=C1\CCC=C1O | 10.8 |